Computed reactions, easiest found (electronic energies, gas phase; relative to separate molecules; machine-learned potential, ±0.6 kcal/mol)

{
  "reactant": "Cl.O=C(Cl)CC(F)F",
  "reactions_kcal_mol": [
    {
      "product": "OC(Cl)(Cl)CC(F)F",
      "barrier": 35.1,
      "reaction_energy": 0.8,
      "type": "addition"
    }
  ]
}